Calculated reactions, lowest barriers found (gas phase, no zero-point energy; products apart; closed-shell steps only; ±0.5 kcal/mol)

From N#CPCC(F)F
  F.N#CP1CC1F   activation energy 66.3 kcal/mol, reaction energy 21.4 kcal/mol
  F.N#CP/C=C/F   activation energy 66.8 kcal/mol, reaction energy 21.2 kcal/mol
  F.N#CP/C=C\F   activation energy 68.9 kcal/mol, reaction energy 22.3 kcal/mol
  C=CF.N#CPF   activation energy 69.4 kcal/mol, reaction energy 17.3 kcal/mol
  N=C=PCC(F)F   activation energy 71.0 kcal/mol, reaction energy 18.9 kcal/mol
  FC(F)CP1#CN1   activation energy 73.4 kcal/mol, reaction energy 52.0 kcal/mol
  C=C(F)F.N=C=P   activation energy 77.6 kcal/mol, reaction energy 48.5 kcal/mol
  N#CPC(F)CF   activation energy 88.3 kcal/mol, reaction energy 14.2 kcal/mol